Loss of carbon monoxide: 6 computed examples (gas phase, no zero-point energy; closed-shell steps only; machine-learned potential)

(barrier; eV)
C=C1CC(=O)C(=C=O)C1>>C=C1C=CC(=O)C1.[C-]#[O+]  3.32 ± 0.09
CC(=C=C=O)C=O>>CC=C=C=O.[C-]#[O+]  2.60 ± 0.01
CN(C=O)C=O>>C/N=C/O.[C-]#[O+]  2.04 ± 0.02
C=C1CN(C=O)C1>>C=C1CNC1.[C-]#[O+]  3.72 ± 0.02
COC(O)OC(=N)C=O>>COC(O)O[C]N.[C-]#[O+]  2.78 ± 0.03
CCSC(=O)C(=O)Cl>>CCSC(=O)Cl.[C-]#[O+]  3.40 ± 0.09